Addition: 15 computed examples (electronic energies, gas phase; relative to separate molecules; closed-shell steps only; ±0.8 kcal/mol)

(barrier, reaction energy; kcal/mol)
- C=CC(F)N=C.CC1N=C1C=O → C=N[C@H](F)[C@H](C)[C@@]1(C=O)N=C1C: 26.3, -40.3
- CS/C(S)=N\Cl.OC(S)C#CP → CSC(=S)N(Cl)/C(=C/P)C(O)S: 24.9, -36.7
- C=C(Cl)C=O.[C-]#[N+]CC=N → N=CC[N+]#CC/C(Cl)=C/[O-]: 20.7, 20.4
- CN(S)C1=CN(Br)O1.O/C(F)=C\S → CN(S)C1(O/C(F)=C\S)CN(Br)O1: 16.4, -19.1
- CN=C(F)F.NC(=O)B1NO1 → C=NC(F)(F)C(N)(O)B1NO1: 45.8, 0.2
- N#CC(O)N=O.OP1CCCN1 → N=C(OP1CCCN1)C(O)N=O: 51.8, -14.9
- CC(=S)PCS.Cc1cn(C)nc1S → Cc1cn(C)nc1SSC(C)PCS: 48.8, -23.9
- CC1=C(Br)CP1.OON(O)C=S → C=C1PCC1(Br)SCN(O)OO: 29.6, -10.6
- BrC1=CNOC1.O=C(Br)PNO → O=C(Br)P(NO)[C@H]1NOC[C@@H]1Br: 36.6, -27.6
- C=CCOCF.N[C@H](O)[C@@H](O)F → O[C@@H](F)[C@@H](O)NCCCOCF: 56.7, -14.5
- CC(=O)C1C=C1.PCC(P)=S → CC(OPCC(P)=S)C1C=C1: 49.7, -16.8
- C[Si](C)(C)C=O.Cc1coc(Br)c1 → CC1=CC(Br)(C(=O)[Si](C)(C)C)OC1: 41.0, -23.1
- CC1C=C1C#N.CN(N)C=S → CC1=C(C#N)C1SCN(C)N: 24.6, -9.1
- CCn1nc(C)[nH]os1.N=CC(=S)Cl → C=C1NOSN(CC)N1SC(Cl)C=N: 53.3, 11.6
- C1=NN[SiH2]C1.NC#CCON → N=C=C(CON)C1C[SiH2]NN1: 22.2, -24.5